Calculated start, saddle point and product (gas phase, electronic energies; machine-learned potential, ±0.6 kcal/mol)

O=C(CCO)OP(=O)(O)O → O=C=CCO.O=P(O)(O)O

17
reactant, positions in Å
C -0.41 0.24 -0.91
C -0.16 -1.12 -0.33
O -0.48 -2.16 -0.81
O 0.52 -1.16 0.89
P 1.52 -0.06 1.45
O 2.37 0.58 0.46
O 0.54 0.88 2.25
O 2.25 -0.83 2.60
C -1.48 0.22 -1.98
O -2.77 -0.06 -1.44
H 0.54 0.60 -1.31
H -0.68 0.93 -0.10
H 0.95 1.73 2.46
H 3.05 -1.27 2.29
H -1.28 -0.58 -2.68
H -1.48 1.17 -2.51
H -3.07 0.71 -0.96

17
transition state, 36.0 kcal/mol above the reactant
C -0.75 0.02 -0.72
C -0.78 -1.28 -0.23
O -0.81 -2.42 -0.16
O 0.05 -0.75 1.74
P 1.23 0.15 1.69
O 1.55 0.66 0.29
O 1.00 1.36 2.68
O 2.55 -0.48 2.31
C -1.09 0.09 -2.20
O -2.40 -0.31 -2.52
H 0.48 0.37 -0.37
H -1.31 0.68 -0.07
H 1.69 2.02 2.62
H 2.90 -1.19 1.77
H -0.43 -0.57 -2.77
H -0.89 1.11 -2.53
H -3.02 0.33 -2.17

17
product, 21.5 kcal/mol relative to the reactant
C -1.02 -0.27 -0.91
C -0.64 -1.51 -0.66
O -0.25 -2.58 -0.49
O -0.01 -0.47 2.03
P 1.24 0.26 1.90
O 1.71 0.46 0.40
O 1.21 1.68 2.56
O 2.52 -0.36 2.58
C -1.33 0.16 -2.32
O -2.65 -0.15 -2.75
H 0.96 0.31 -0.20
H -1.35 0.30 -0.05
H 2.02 2.18 2.46
H 2.65 -1.29 2.36
H -0.67 -0.34 -3.03
H -1.15 1.24 -2.40
H -3.27 0.20 -2.10

Changing bonds at start, saddle and product (Å; atoms numbered as listed): C1–H11 1.09, 1.33, 2.18; C2–O4 1.40, 2.20, 2.95; O6–H11 2.54, 1.29, 0.97


N#CCO/C=C/[SiH3] → C=C=NC([SiH3])C=O ([3,3] sigmatropic shift)

14
reactant, positions in Å
C 1.14 -0.80 0.31
C 0.28 0.18 0.02
O 0.14 1.28 0.83
C -0.94 2.12 0.50
Si 1.33 -2.25 -0.81
C -2.24 1.50 0.79
N -3.26 1.00 1.00
H 1.71 -0.70 1.22
H -0.36 0.17 -0.86
H -0.83 3.02 1.11
H -0.91 2.41 -0.56
H 0.42 -2.07 -1.96
H 1.00 -3.51 -0.11
H 2.72 -2.36 -1.31

14
transition state, 44.5 kcal/mol above the reactant
C 0.72 -0.57 0.22
C 0.83 0.59 -0.56
O 0.92 1.74 -0.06
C -1.05 2.27 0.67
Si 0.54 -2.28 -0.50
C -1.41 0.96 0.78
N -1.39 -0.22 0.72
H 0.95 -0.44 1.27
H 0.68 0.50 -1.65
H -0.72 2.80 1.55
H -1.37 2.83 -0.19
H -0.15 -2.18 -1.80
H -0.23 -3.13 0.43
H 1.87 -2.88 -0.71

14
product, 12.6 kcal/mol relative to the reactant
C 0.77 -0.33 0.74
C 1.55 0.78 0.08
O 2.74 0.73 -0.10
C -2.20 1.51 -0.10
Si 0.56 -1.77 -0.48
C -1.31 0.79 0.54
N -0.55 0.10 1.21
H 1.34 -0.69 1.59
H 0.95 1.64 -0.25
H -2.21 2.58 0.00
H -2.94 1.02 -0.72
H -0.15 -1.25 -1.66
H -0.25 -2.81 0.18
H 1.88 -2.29 -0.85

Changing bonds at start, saddle and product (Å; atoms numbered as listed): O3–C4 1.41, 2.17, 5.01; C1–N7 4.80, 2.19, 1.46